Loss of acetaldehyde: 12 computed examples (gas phase, no zero-point energy; closed-shell steps only; machine-learned potential)

barrier in kcal/mol
CC(=S)SC(C)O → CC(=S)S.CC=O: 24.0 ± 0.5
C#C[C@](C=O)(SCCl)[C@@H](C)O → C#C/C(=C/O)SCCl.CC=O: 34.7 ± 0.8
C#C[C@](C=O)(SCCl)[C@@H](C)O → C=C=C(C=O)SCCl.CC=O: 39.4 ± 0.8
CCOC(C)C(=S)C#N → C/C=C(\S)C#N.CC=O: 39.9 ± 0.6
CCOCC#CC(C)O → C=C=CC(C)O.CC=O: 46.2 ± 0.4
C=CO[C@](C)(Cl)O[Si@@H](C)CC → C=C(Cl)O[SiH](C)CC.CC=O: 54.4 ± 0.8
C=COC(C)OCC=O → CC=O.O=CCCC=O: 72.1 ± 2.1
C=CC(CC)(CN=C)C(C)=O → C=C/C(=C/N=C)CC.CC=O: 73.0 ± 0.8
CCOCC#CC(C)O → C#CCOCC.CC=O: 81.4 ± 0.4
CC(=O)N(C)C(=N)Br → C=NC(=N)Br.CC=O: 81.5 ± 0.6
C[C@H](O)[C@](C)(N)N(C)CP → CC(N)N(C)CP.CC=O: 94.0 ± 0.7
CCOC(C)N(C)C=O → CC=O.CCO/C=N/C: 96.0 ± 0.6